Loss of methanol, calculated barrier (electronic energies, gas phase; closed-shell steps only; ±0.5 kcal/mol)

barrier in kcal/mol
COC(P)CCF | CO.FCCC=P | 50.2
COC(F)(CCO)OC(C)=N | CC(=N)O/C(F)=C/CO.CO | 82.4
COC(O)NCF | CO.O/C=N/CF | 55.5
COC(O)NCF | CO.O/C=N\CF | 58.9
COC(C)COC(O)(O)O | C/C=C/OC(O)(O)O.CO | 74.1
C#C[C@@H]1C=N[C@@]1(C)OC | C#CC1C=NC1=C.CO | 76.8